Computed reactions and barriers (gas phase, electronic energies; relative to the pair in contact; products in contact; from a machine-learned potential)

C=CC=[CH2:1].[OH3+:2] → [CH2+]/C=C\[CH3:1].[OH2:2] (hydrogen transfer between molecules): broken O2-H3; formed C1-H3; activation energy 9 ± 1 kJ/mol; ΔE = -27 ± 1 kJ/mol

C=C/C=C/[CH:1](F)[F:2].[OH3+:3] → C=C[CH+]/C=[CH:1]/F.[FH:2].[OH2:3] (loss of hydrogen fluoride): broken C1-F2, O3-H4; formed F2-H4; activation energy 15 ± 2 kJ/mol; ΔE = -31 ± 2 kJ/mol

C=C/C=[CH:1]/C(F)F.[OH3+:2] → [CH2+]/C=C\[CH2:1]C(F)F.[OH2:2] (hydrogen transfer between molecules): broken O2-H3; formed C1-H3; activation energy 51 ± 2 kJ/mol; ΔE = 35 ± 3 kJ/mol